Computed reactions, easiest found (gas phase, no zero-point energy; relative to separate molecules; ±3 kJ/mol)

reaction, barrier, reaction energy (kJ/mol)
ClCC1C[SiH2]1.N/C=N/OCO>>N/C=N/OCO[SiH2]CCCCl,87,-262